Loss of hydrogen bromide, calculated barrier and reaction energy (gas phase, electronic energies; products apart; closed-shell steps only; from a machine-learned potential)

barrier, reaction energy in kcal/mol
CC/C(=C/Cl)C(S)Br | Br.CC/C(C=S)=C/Cl | 32.7 ± 0.6 | +12.9 ± 0.6
C[C@H](O)[C@@H](Br)OC(F)=S | Br.CC(C=O)OC(F)=S | 59.0 ± 0.7 | +9.1 ± 0.6
CNC1(Br)PC1(C)C | Br.CNC1=PC1(C)C | 21.6 ± 0.6 | +18.8 ± 0.6
CP[C@H](Br)[C@H](C)Br | Br.C/P=C\C(C)Br | 49.4 ± 2.1 | +19.1 ± 0.5
CN[C@H]1[C@H](C)C[C@H]1Br | Br.CN[C@@H]1C=C[C@H]1C | 56.7 ± 0.6 | +28.3 ± 0.6
CP[C@H](Br)[C@H](C)Br | Br.C/C=C(/Br)PC | 57.3 ± 0.5 | +19.6 ± 0.5
CC(C)(F)C(F)NCBr | Br.C=NC(F)C(C)(C)F | 31.7 ± 0.6 | +20.9 ± 0.6
C[C@H](Br)[C@@]1(C)CCO1 | Br.C=CC1(C)CCO1 | 55.6 ± 0.6 | +24.6 ± 0.6
SC/C(Br)=C1/CCN1 | Br.SC=C=C1CCN1 | 68.7 ± 0.6 | +34.2 ± 0.6
C=C[SiH2]CC(Br)CC | Br.C=C[SiH2]C/C=C\C | 44.8 ± 0.6 | +21.1 ± 0.6
CC1=C(Br)CC(C)(Br)S1 | Br.Cc1cc(Br)c(C)s1 | 30.8 ± 0.6 | +2.0 ± 0.6
C=C[SiH2]CC(Br)CC | Br.C=C[SiH2]/C=C/CC | 48.2 ± 0.6 | +21.0 ± 0.6